Calculated barriers (electronic energies, gas phase; closed-shell steps only; machine-learned potential)

product, barrier (kcal/mol)

CCC(=CNO)CC
CCC(O)(C=N)CC	42.9 ± 0.6

CC(C)(N)C#CBr
C#CBr.C=C(C)N	65.4 ± 0.5
C=C(C)C#CBr.N	73.7 ± 0.5
CC(C)=C=C(N)Br	78.1 ± 2.1
CC1(C)N/C1=C/Br	82.3 ± 0.5

[BH3-]/[O+]=C/CC(C)C
BOCCC(C)C	15.1 ± 0.5
C=CC.[BH3-][OH+]C=C	57.3 ± 0.5
[BH3-][OH+]/C=C/C(C)C	72.5 ± 0.5
B.C=C=O.CCC	73.8 ± 0.5
[BH3-][OH+]/C=C\C(C)C	75.2 ± 0.5
[BH3-][O+](C=C)C(C)C	81.9 ± 0.6

CNCC[C@@H](OC)[C@@H](C)NO
CNCCC(OC)C(C)=N.O	62.7 ± 0.8
CNCC[C@@H](OC)[C@H](O)NC	89.3 ± 0.8